Computed reactions, easiest found (electronic energies, gas phase; relative to separate molecules; ±2 kcal/mol)

reaction, barrier, reaction energy (kcal/mol)
CC1=C[SiH2]1.NC(=O)N=S >> CC1=C[SiH]1O/C(N)=N\S  -0.6  -60.0
CC1=C[SiH2]1.NC(=O)N=S >> C/C(C=[SiH-])=[N+](/S)C(N)=O  17.9  -34.2